Easiest reactions found, calculated (electronic energies, gas phase; reactants and products apart; closed-shell steps only; machine-learned potential)

From CN1C/C(=C/F)CC1=O

| product | barrier (kcal/mol) | reaction energy (kcal/mol) | kind |
|---|---|---|---|
| CN1C/C(=C/F)C=C1O | 74.1 ± 0.6 | +22.6 ± 0.6 | [1,3] hydrogen shift |
| C[NH+]1C/C(=C/F)C=C1[O-] | 77.1 ± 0.6 | +31.8 ± 0.6 | hydrogen shift |
| C=C1C/C(=N/C)OC1F | 81.4 ± 2.1 | +13.5 ± 0.6 | [3,3] sigmatropic shift |

---

From BC(N)=C=C=O.CCPF

| product | barrier (kcal/mol) | reaction energy (kcal/mol) | kind |
|---|---|---|---|
| BC(N)(C=C=O)P(F)CC | 29.9 ± 0.7 | -20.6 ± 0.7 | addition |

---

From C#CC(C)(NC)C(=S)SCC

| product | barrier (kcal/mol) | reaction energy (kcal/mol) | kind |
|---|---|---|---|
| C#C/C(C)=C(\S)SCC.C=N | 46.8 ± 0.8 | +18.8 ± 0.8 |  |
| CCS[C-]1[S+]=C2CCNC21C | 61.0 ± 0.8 | +13.7 ± 2.1 |  |
| C=C1[C@@H](C)SC(=S)[C@@]1(C)NC | 76.8 ± 2.1 | -36.7 ± 0.8 |  |
| C=C1N(C)C1(C)C(=S)SCC | 94.9 ± 0.8 | -1.3 ± 0.8 |  |

---

From C=C(C)[C@H]1C=C[C@@H](c2ccc(F)cc2)C=C1

| product | barrier (kcal/mol) | reaction energy (kcal/mol) | kind |
|---|---|---|---|
| C=C1C[C@@H]2C[C@H](c3ccc(F)cc3)C=C[C@H]12 | 66.3 ± 1.1 | +7.4 ± 1.1 |  |